[R]C1CCC1 (retro-[2+2] cycloaddition): calculated barriers for 22 substituents R (electronic energies, gas phase; products apart; closed-shell steps only; lowest routes found; machine-learned potential)

R = phenoxy: c1ccc(OC2CCC2)cc1 → C=C.C=COc1ccccc1

| R | barrier (kcal/mol) | reaction energy (kcal/mol) |
|---|---|---|
| carboxy | 60.8 ± 2.0 | +22.3 ± 0.3 |
| methoxycarbonyl | 61.3 ± 2.0 | +22.2 ± 0.3 |
| carbamoyl | 61.5 ± 2.1 | +22.5 ± 0.5 |
| trimethylsilyl | 63.0 ± 2.1 | +20.6 ± 0.6 |
| silyl | 63.1 ± 2.0 | +20.8 ± 0.3 |
| chloromethyl | 66.6 ± 2.0 | +23.9 ± 0.4 |
| methyl | 67.0 ± 2.0 | +21.9 ± 0.2 |
| H | 67.6 ± 2.0 | +22.3 ± 0.2 |
| ethyl | 67.7 ± 2.0 | +22.5 ± 0.3 |
| propargyl | 67.8 ± 2.0 | +23.3 ± 0.3 |
| aminomethyl | 68.0 ± 2.0 | +22.6 ± 0.4 |
| fluoromethyl | 68.0 ± 2.0 | +23.5 ± 0.4 |
| hydroxymethyl | 68.1 ± 2.0 | +22.7 ± 0.2 |
| allyl | 68.1 ± 2.0 | +22.7 ± 0.3 |
| acetoxy | 68.1 ± 2.0 | +24.8 ± 0.3 |
| methoxymethyl | 68.6 ± 2.0 | +23.5 ± 0.3 |
| hydroxy | 69.0 ± 2.0 | +20.6 ± 0.2 |
| trifluoromethyl | 69.3 ± 2.1 | +26.5 ± 0.6 |
| mercapto | 69.7 ± 2.0 | +23.1 ± 0.3 |
| acetyl | 70.3 ± 2.0 | +21.8 ± 0.3 |
| phenoxy | 70.4 ± 2.0 | +24.1 ± 0.4 |
| methylsulfonyl | 70.5 ± 2.1 | +27.0 ± 0.6 |